Isomers, calculated energies in kcal/mol (electronic energies, gas phase; best shapes found; ±0.5 kcal/mol)

FC(F)CC(=S)S  0.0
FCC(F)C(=S)S  9.7
FC(F)C=C(S)S  9.8